Easiest reactions found, calculated (gas phase, no zero-point energy; reactants and products apart; from a machine-learned potential, ±0.8 kcal/mol)

Start: CC(=O)Cc1ccccc1.Cl

| product | reaction energy (kcal/mol) | barrier (kcal/mol) |
|---|---|---|
| CC(O)(Cl)Cc1ccccc1 | -10 | 23 |
| CC(=O)CC1(Cl)C=CCC=C1 | 17 | 44 |
| CC(=O)CC1(Cl)C=CC=CC1 | 16 | 44 |
| CC(=O)CC1=CC=CCC1Cl | 13 | 46 |
| CC(=O)CC1=CC(Cl)CC=C1 | 16 | 46 |
| CC(=O)CC1=CC=CC(Cl)C1 | 14 | 48 |
| CC(=O)C[C@H]1C=CC=C[C@@H]1Cl | 17 | 48 |
| CC(=O)CC1=CCC(Cl)C=C1 | 15 | 50 |
| CC(=O)Cl.Cc1ccccc1 | -1 | 52 |
| C.O=C(Cl)Cc1ccccc1 | -2 | 55 |